Isomers by computed energy, kcal/mol (gas phase, electronic energies; best shapes found; machine-learned potential)

CC(=O)CCC(=N)F < C=C1CCC(N)(F)O1 < C=C(O)CCC(=N)F < C=C(CC)OC(=N)F
0, 3 ± 1, 11 ± 1, 19 ± 1

---

C=C(C)C(=O)O < C=CC(=O)OC < C=C=C(O)OC < C=C[C-](O)[O+]=C
0, 13 ± 1, 57 ± 1, 80 ± 2